[1,4] hydrogen shift: 6 computed examples (gas phase, no zero-point energy; machine-learned potential)

barrier, reaction energy in eV
[O-]/[O+]=C\C1CO1 | OO/C=C1\CO1 | 1.02 ± 0.01 | -0.49 ± 0.01
C=CN(O)[C@H]1O[C@H]1F | C/C=[N+](\[O-])[C@H]1O[C@H]1F | 1.35 ± 0.02 | -0.21 ± 0.02
CC/C=[O+]\[O-] | C/C=C/OO | 0.82 ± 0.01 | -0.88 ± 0.01
NC/C=[O+]\[O-] | N/C=C/OO | 0.78 ± 0.02 | -0.98 ± 0.02
C#CC/C=[O+]\[O-] | C#C/C=C\OO | 0.80 ± 0.01 | -1.13 ± 0.01
C=C=C(CO)SC | C=C/C(C[O-])=[S+]/C | 2.12 ± 0.02 | +1.80 ± 0.09